Calculated relative energies of isomers, kcal/mol (electronic energies, gas phase; best shapes found; machine-learned potential, ±0.7 kcal/mol)

| isomer | energy |
|---|---|
| FC(F)Cc1ccccc1 | 0.0 |
| FC(F)C=C1C=CCC=C1 | 29.5 |
| F[C@@H]1C=CC=C[C@@]12C[C@H]2F | 51.0 |
| FC(F)C[C@@]12C=C[C@H]3[C@@H]1[C@H]32 | 74.0 |

---

| isomer | energy |
|---|---|
| C/C(COC=O)=C(\F)CF | 0.0 |
| C=C1CO[C@@H](O)[C@]1(F)CF | 7.9 |
| C=C(CO)C(F)(C=O)CF | 15.7 |